Calculated reaction energies (electronic energies, gas phase; reactants and products apart; closed-shell steps only; ±3 kJ/mol)

Reactant: CC1(Cl)OCSC1(C)C
Product: C=C1OCSC1(C)C.Cl
Reaction energy: 86 kJ/mol

Reactant: CC1(Cl)OCSC1(C)C
Product: [CH2-][S+](Cl)C(C)(C)C(C)=O
Reaction energy: 130 kJ/mol

Reactant: CC1(Cl)OCSC1(C)C
Product: C=C(C)C(C)(Cl)OCS
Reaction energy: 91 kJ/mol

Reactant: CC1(Cl)OCSC1(C)C
Product: C=C(Cl)C(C)(C)SCO
Reaction energy: 70 kJ/mol

Reactant: CC1(Cl)OCSC1(C)C
Product: C=O.CC1(C)SC1(C)Cl
Reaction energy: 128 kJ/mol

* * *

Reactant: C=NC(=C)CO.NCC#COCl
Product: C=NC(C)(CO)NCC#COCl
Reaction energy: -85 kJ/mol

* * *

Reactant: CC(C#CC(C)(C)C)CN
Product: C=N.CC=C=CC(C)(C)C
Reaction energy: 101 kJ/mol

Reactant: CC(C#CC(C)(C)C)CN
Product: CC1CN/C1=C/C(C)(C)C
Reaction energy: -13 kJ/mol

Reactant: CC(C#CC(C)(C)C)CN
Product: C=N.CCC#CC(C)(C)C
Reaction energy: 97 kJ/mol

Reactant: CC(C#CC(C)(C)C)CN
Product: CC(N)CC#CC(C)(C)C
Reaction energy: -4 kJ/mol

Reactant: CC(C#CC(C)(C)C)CN
Product: C#CC(C)CN.C=C(C)C
Reaction energy: 111 kJ/mol

Reactant: CC(C#CC(C)(C)C)CN
Product: CC(C)(C)/C=C1/CC1CN
Reaction energy: 32 kJ/mol

* * *

Reactant: C#CCO.C=CCN(C)F
Product: CN(F)CCCC=C=CO
Reaction energy: -124 kJ/mol

Reactant: C#CCO.C=CCN(C)F
Product: CN(F)/C=C/C/C=C/CO
Reaction energy: -165 kJ/mol

Reactant: C#CCO.C=CCN(C)F
Product: C=C(CO)C/C=C/N(C)F
Reaction energy: -169 kJ/mol